Computed reactant, transition state and product (gas phase, electronic energies; ±0.5 kcal/mol)

C/C=C1/[C@@H]2C[C@@]1(N)S2 → C=C/C(=C/C)C(N)=S

17
reactant, positions in Å
C -2.405 0.003 -0.131
C -1.266 0.934 -0.413
C 0.008 0.660 -0.162
C 1.372 1.285 -0.330
C 1.874 -0.118 -0.761
C 0.864 -0.472 0.350
N 0.473 -1.749 0.735
S 1.750 0.914 1.448
H -2.048 -0.986 0.145
H -3.034 0.382 0.677
H -3.041 -0.107 -1.009
H -1.496 1.903 -0.839
H 1.619 2.240 -0.775
H 2.919 -0.336 -0.557
H 1.549 -0.438 -1.754
H -0.215 -1.746 1.474
H 1.253 -2.337 0.990

17
transition state, 33.6 kcal/mol above the reactant
C -2.320 0.497 -0.365
C -0.998 1.106 -0.016
C 0.123 0.426 0.285
C 1.543 0.889 0.512
C 2.191 0.573 -0.781
C 0.490 -0.946 0.529
N -0.256 -2.089 0.546
S 1.865 -0.606 1.577
H -3.127 0.978 0.188
H -2.547 0.611 -1.428
H -2.356 -0.564 -0.124
H -0.924 2.186 -0.039
H 1.725 1.840 1.014
H 1.893 1.142 -1.652
H 3.110 0.005 -0.810
H -0.928 -2.177 -0.198
H 0.254 -2.938 0.721

17
product, -37.7 kcal/mol relative to the reactant
C -2.186 -0.251 0.080
C -0.967 0.589 -0.132
C 0.300 0.290 0.205
C 1.410 1.239 0.011
C 1.538 2.036 -1.051
C 0.660 -0.993 0.873
N 0.359 -2.098 0.172
S 1.376 -1.041 2.354
H -2.954 0.334 0.583
H -2.611 -0.572 -0.875
H -1.983 -1.135 0.678
H -1.134 1.578 -0.545
H 2.156 1.246 0.795
H 2.364 2.728 -1.125
H 0.831 2.012 -1.870
H -0.017 -2.031 -0.756
H 0.593 -2.996 0.558

Changing bonds at start, saddle and product (Å; atoms numbered as listed): C4–S8 1.86, 1.86, 3.27; C5–C6 1.54, 2.63, 3.70


O=C(O)[C@@H]1CC[C@H]2C[C@@H]1O2 → C=CCCC(C=O)C(=O)O

20
reactant, positions in Å
O 2.943 0.540 -1.476
C 2.101 0.003 -0.809
O 2.422 -0.907 0.121
C 0.625 0.360 -0.921
C 0.212 1.337 0.211
C -0.433 0.622 1.409
C -1.145 -0.629 0.936
C -1.723 -0.476 -0.478
C -0.297 -0.854 -0.894
O -0.126 -1.534 0.394
H 1.597 -1.268 0.500
H 0.524 0.864 -1.881
H -0.509 2.038 -0.208
H 1.068 1.932 0.524
H -1.135 1.291 1.909
H 0.314 0.323 2.146
H -1.741 -1.118 1.700
H -2.111 0.492 -0.780
H -2.428 -1.268 -0.711
H -0.147 -1.534 -1.728

20
transition state, 54.3 kcal/mol above the reactant
O 2.923 0.803 -1.173
C 2.138 0.023 -0.692
O 2.496 -1.018 0.032
C 0.626 0.274 -0.852
C 0.203 1.364 0.162
C -0.473 0.726 1.375
C -1.359 -0.367 0.939
C -1.853 -0.411 -0.370
C -0.211 -1.009 -0.710
O 0.149 -1.830 0.290
H 1.644 -1.519 0.270
H 0.506 0.674 -1.858
H -0.491 2.048 -0.324
H 1.059 1.958 0.472
H -1.103 1.462 1.890
H 0.236 0.339 2.104
H -1.603 -1.148 1.642
H -1.931 0.511 -0.931
H -2.568 -1.184 -0.612
H -0.374 -1.484 -1.688

20
product, 3.2 kcal/mol relative to the reactant
O 2.846 0.851 0.439
C 2.225 -0.116 0.093
O 2.554 -1.343 0.493
C 1.022 0.034 -0.845
C 0.136 1.205 -0.388
C -0.441 1.023 1.013
C -1.554 0.017 1.136
C -2.488 -0.231 0.218
C 0.228 -1.208 -1.160
O 0.511 -2.336 -0.814
H 1.912 -1.980 0.120
H 1.447 0.326 -1.814
H -0.659 1.357 -1.121
H 0.760 2.095 -0.403
H -0.809 1.990 1.364
H 0.367 0.758 1.696
H -1.608 -0.521 2.077
H -2.513 0.281 -0.735
H -3.272 -0.950 0.403
H -0.648 -1.039 -1.803

Changing bonds at start, saddle and product (Å; atoms numbered as listed): C7–O10 1.47, 2.20, 3.69; C8–C9 1.53, 1.78, 3.20